Computed barriers for different R in [R]C1OC1C(F)(F)F (gas phase, no zero-point energy; closed-shell steps only; lowest routes found)

R = 2-furyl: FC(F)(F)[C@@H]1O[C@H]1c1ccco1 → O=C(CC(F)(F)F)c1ccco1

barrier, eV
N#CC[C@@H]1O[C@H]1C(F)(F)F → N#CCC(=O)CC(F)(F)F: 2.82 ± 0.09
FC(F)(F)[C@@H]1O[C@H]1c1ccco1 → O=C(CC(F)(F)F)c1ccco1: 3.02 ± 0.10
FC(F)(F)[C@@H]1O[C@H]1Cc1ccccc1 → O=C(Cc1ccccc1)CC(F)(F)F: 2.85 ± 0.10
FC(F)(F)C1CO1 → O=CCC(F)(F)F: 2.79 ± 0.09
FC(F)(F)c1ccc([C@@H]2O[C@H]2C(F)(F)F)cc1 → O=C(CC(F)(F)F)c1ccc(C(F)(F)F)cc1: 3.00 ± 0.10